CC(C)=N with 5 partners: lowest computed barriers found (gas phase, no zero-point energy; relative to separate molecules; closed-shell steps only; ±0.017 eV)

- silane → CC(C)N[SiH3] (barrier 1.94 eV, reaction energy -1.43 eV)
- hydrogen fluoride → CC(C)(N)F (barrier 1.17 eV, reaction energy -0.72 eV)
- trimethylamine → CNC(C)(C)N(C)C (barrier 3.27 eV, reaction energy -0.38 eV)
- hydrogen chloride → CC(C)(N)Cl (barrier 0.24 eV, reaction energy -0.74 eV)
- acetic acid → CC(=O)OC(C)(C)N (barrier 0.23 eV, reaction energy -0.63 eV)